Calculated reactions, lowest barriers found (electronic energies, gas phase; reactants and products apart; closed-shell steps only; machine-learned potential)

Start: N[C@@H]1C[C@]1(N)S

| product | barrier (eV) | reaction energy (eV) | kind |
|---|---|---|---|
| N[C@@H]1C[C@]1([NH3+])[S-] | 1.50 ± 0.02 | 1.03 ± 0.02 | [1,3] hydrogen shift |
| CC(N)C(N)=S | 2.26 ± 0.09 | -1.33 ± 0.02 |  |
| C=C(N)C=N.S | 2.35 ± 0.02 | 0.15 ± 0.02 | loss of hydrogen sulfide |
| N=C1CC1N.S | 2.36 ± 0.02 | 1.37 ± 0.02 | loss of hydrogen sulfide |
| N=CC[C-](N)[SH2+] | 2.96 ± 0.02 | 2.49 ± 0.02 |  |

---

Start: C=C(S)C1OCCC(C)=C1C

| product | barrier (eV) | reaction energy (eV) | kind |
|---|---|---|---|
| C=C=S.CC1=COCCC1C | 1.98 ± 0.03 | 1.07 ± 0.03 |  |
| C=C1CCO[C@@H]2[C@@](C)(S)[C@]12C | 2.63 ± 0.03 | 0.57 ± 0.03 |  |
| CC1=C(C)C(CC=S)OCC1 | 2.74 ± 0.09 | -0.01 ± 0.03 |  |
| C#CS.CC1=COCCC1C | 3.19 ± 0.03 | 1.75 ± 0.03 |  |
| C=[C-]/[S+]=C\C(C)=C(\C)CCO | 4.80 ± 0.09 | 2.68 ± 0.03 |  |

---

Start: C[C@@H]1OCBS[C@@]1(CCl)ON

| product | barrier (eV) | reaction energy (eV) | kind |
|---|---|---|---|
| CC(OCBSN)C(=O)CCl | 2.56 ± 0.09 | -0.77 ± 0.03 |  |
| CC1OCBS/C1=C/Cl.NO | 2.93 ± 0.03 | 0.91 ± 0.03 |  |
| C/C(OCBS)=C(/CCl)ON | 2.97 ± 0.09 | 0.74 ± 0.03 |  |

---

Start: C=C(C)OPC.O=C1C=CC=N1

| product | barrier (eV) | reaction energy (eV) | kind |
|---|---|---|---|
| CPO[C@@]1(C)C[C@@H]2C=CN1C2=O | 0.61 ± 0.04 | -0.80 ± 0.04 | [4+2] cycloaddition |
| CPO[C@@]1(C)CN2C=C[C@@H]1C2=O | 1.10 ± 0.04 | -0.52 ± 0.04 | [4+2] cycloaddition |

---

Start: CC/C=C(\C)SCS

| product | barrier (eV) | reaction energy (eV) | kind |
|---|---|---|---|
| C=S.CCCC(C)=S | 1.38 ± 0.02 | 0.95 ± 0.02 |  |
| C=S.CC/C=C(\C)S | 1.86 ± 0.02 | 1.12 ± 0.02 |  |
| CC[C@@H]1SCS[C@H]1C | 2.27 ± 0.02 | -0.82 ± 0.02 |  |

---

Start: C[C@@]1(S)CC[C@@H](ON)N1

| product | barrier (eV) | reaction energy (eV) | kind |
|---|---|---|---|
| C[C@@]1([S-])CC[C@@H](ON)[NH2+]1 | 1.31 ± 0.03 | 0.85 ± 0.03 | [1,3] hydrogen shift |